Lowest calculated barriers found (gas phase, no zero-point energy; products apart; machine-learned potential, ±0.7 kcal/mol)

**CO[C@@]1(C)C=CO[C@@]1(C)Br**

| product | barrier (kcal/mol) | reaction energy (kcal/mol) |
|---|---|---|
| C=O.CC1=CCOC1(C)Br | 47.0 | +4.0 |
| C=C(Br)C(C)(/C=C\O)OC | 59.9 | +13.1 |
| C=C1C=COC1(C)Br.CO | 69.2 | +10.5 |
| C=C(Br)C(C)(CC=O)OC | 74.9 | +4.5 |
| CO/C(C)=C/[CH-]/[O+]=C(/C)Br | 77.2 | +52.6 |